Loss of hydrogen fluoride, calculated (gas phase, electronic energies; products apart; closed-shell steps only; machine-learned potential, ±2 kJ/mol)

(barrier, reaction energy; kJ/mol)
- CC(N)=C=CF → C#CC(C)=N.F: 133, 31
- O[C@@H](F)C1=COCO[C@@H]1F → F.O=CC1=COCOC1F: 163, 32
- C=C(C)C(O)F → C=C(C)C=O.F: 172, 27
- CC(N)=C=CF → C#CC(=C)N.F: 205, 46
- C/C(F)=C(\C(=O)F)P(C)C → C=C(F)C(=C=O)P(C)C.F: 212, 106
- CBC(NC)C(C)(C)F → C=C(C)C(BC)NC.F: 247, 66
- O=C(CCF)SCCF → C=CSC(=O)CCF.F: 262, 56
- COP(=O)(OC)OCCF → C=COP(=O)(OC)OC.F: 284, 48
- CC(O)C(F)=C=NN → CC(O)=C=C=NN.F: 303, 39
- C/C=C(\OC)C(F)Cl → C=C/C(=C/Cl)OC.F: 321, 50
- O=C(CCl)[C@@H]1C[C@H]1F → F.O=C(CCl)C1C=C1: 340, 153